[R]CC(=O)SC with hydrogen fluoride (addition): computed barriers for 18 substituents R (gas phase, electronic energies; relative to separate molecules; lowest routes found; ±0.6 kcal/mol)

R = carbamoyl: CSC(=O)CC(N)=O.F → CSC(O)(F)CC(N)=O

R,barrier relative to R = H / kcal/mol,reaction energy / kcal/mol
bromo,-0.4,1.0
methylthio,-0.4,2.2
H,0.0,0.9
2-furyl,0.4,0.9
allyl,0.4,1.4
methoxycarbonyl,0.4,-1.6
acetyl,0.5,-1.3
methoxymethyl,0.6,-0.3
methoxy,0.7,0.7
4-chlorophenyl,0.7,0.9
methylsulfinyl,0.9,-1.1
fluoro,1.0,0.4
dimethylphosphino,1.1,3.8
carbamoyl,1.3,-0.4
cyano,1.3,-0.6
aminomethyl,1.5,-1.8
nitro,3.3,-1.9
methylsulfonyl,9.1,2.0
(R = H: 34.9 kcal/mol)